Partners for CCC[Si](C)(C)Cl: lowest computed barriers found (gas phase, electronic energies; reactants and products apart; closed-shell steps only; machine-learned potential, ±3 kJ/mol)

barrier and reaction energy in kJ/mol
hydroxyborane → CCC[SiH](C)C.OBCl   129   21
diazomethane → C=NN(Cl)[Si](C)(C)CCC   144   86
acetic acid → CCC[Si](C)(C)OC(C)=O.Cl   150   13
boron trifluoride → CCCB(F)F.C[Si](C)(F)Cl   177   -19
hydroxylamine → CCC.C[Si](C)(Cl)ON   181   -104
formonitrile oxide → CCC(/C=N\O)[Si](C)(C)Cl   190   -141
silane → CCC[SiH](C)C.[SiH3]Cl   199   28
ammonia → C.CCC[Si](C)(N)Cl   246   -65
imidazole → CCC.C[Si](C)(Cl)n1ccnc1   264   -63